[1,5] hydrogen shift, calculated reaction energy and barrier (gas phase, electronic energies; closed-shell steps only; from a machine-learned potential)

reaction energy, barrier in kcal/mol
C#C/C(=C(\C)C(C)C)C(N)O → C=C=C(C(=C)C(C)C)C(N)O: -1 ± 1, 51 ± 1
CC#C/C=C(\CCl)C(C)=O → CC=C=C/C(=C/Cl)C(C)=O: 7 ± 1, 56 ± 1
[BH3-]N(C#[O+])Cc1cccs1 → [BH3-]N(C#[O+])/C=C1\C=CCS1: 18 ± 1, 96 ± 1
O[C@@H]1[C@H]2CC[C@]1(CN=S)[C@@H]2Cl → [O-][C@@H]1[C@H]2CC[C@]1(C[NH+]=S)[C@@H]2Cl: 28 ± 2, 30 ± 2
C=C(O)C=C=N → C/C(O)=C\C#N: -29 ± 1, 39 ± 1
COC/[O+]=C(C)\C=C\C(C)C → C=[O+]COC(C)/C=C/C(C)C: 26 ± 1, 43 ± 1